Calculated reactions (gas phase, no zero-point energy; products apart; closed-shell steps only; machine-learned potential)

reactant: CSC1=C[CH:1](C)[C:2](=N)[P:3]1C
product: CSC(/C=[C:1](/C)[CH:2]=N)=[P:3]\C
bonds: broken C1–H4, C2–P3; formed C2–H4
reaction energy: 18 ± 1 kcal/mol
barrier: 62 ± 1 kcal/mol

reactant: CSC1=C[CH:1](C)C(=N)[P:2]1[CH3:3]
product: CSC1=[P:2]C(=N)[C:1](C)=C1.[CH4:3]
bonds: broken C1–H4, P2–C3; formed C3–H4
reaction energy: 10 ± 1 kcal/mol
barrier: 71 ± 1 kcal/mol

reactant: CSC1=CC(C)[C:1](=[NH:2])[P:3]1C
product: CS/C(=C/C(C)[C:1]#[N:2])[PH:3]C
bonds: broken C1–P3, N2–H4; formed P3–H4
reaction energy: 5 ± 1 kcal/mol
barrier: 82 ± 2 kcal/mol

reactant: CSC1=C[CH:1](C)[C:2](=[NH:3])P1C
product: CS/C(=C/[CH2:1]C)P(C)[C:2]#[N:3]
bonds: broken C1–C2, N3–H4; formed C1–H4
reaction energy: 2 ± 1 kcal/mol
barrier: 92 ± 1 kcal/mol

* * *

reactant: C[PH:1]C1=[C:2](Cl)NCC1
product: C/[P:1]=C1\CCN[CH:2]1Cl
bonds: broken P1–H3; formed C2–H3
reaction energy: 0 ± 1 kcal/mol
barrier: 67 ± 1 kcal/mol

reactant: CPC1=C(Cl)N[CH2:1][CH2:2]1
product: CPC([C-](Cl)[NH+]=[CH2:1])=[CH2:2]
bonds: broken C1–C2
reaction energy: 40 ± 1 kcal/mol
barrier: 74 ± 2 kcal/mol

reactant: CP[C:1]1=[C:2](Cl)[NH:3]CC1
product: CP[C@:1]12CC[N:3]1[C@H:2]2Cl
bonds: broken N3–H4; formed C1–N3, C2–H4
reaction energy: 35 ± 1 kcal/mol
barrier: 79 ± 2 kcal/mol

reactant: CPC1=[C:1]([Cl:2])[NH:3]CC1
product: CPC1=[C:1]=[N:3]CC1.[ClH:2]
bonds: broken C1–Cl2, N3–H4; formed Cl2–H4
reaction energy: 77 ± 2 kcal/mol
barrier: 87 ± 1 kcal/mol

* * *

reactant: N#C[C:1]12[CH2:2]C=C[N:3]1[O:4]2
product: N#C[C:1](/[N:3]=C\C=[CH2:2])=[O:4]
bonds: broken C1–C2, N3–O4
reaction energy: -40 ± 1 kcal/mol
barrier: 20 ± 2 kcal/mol

reactant: N#C[C:1]12O[N:3]1C=C[CH2:2]2
product: N#C[CH:1]1O[N:3]=CC=[CH:2]1
bonds: broken C1–N3, C2–H4; formed C1–H4
reaction energy: -12 ± 1 kcal/mol
barrier: 49 ± 1 kcal/mol

reactant: N#CC12CC=[CH:1][N:2]1[O:3]2
product: N#CC1([OH:3])CC=[C:1]=[N:2]1
bonds: broken C1–H4, N2–O3; formed O3–H4
reaction energy: 18 ± 2 kcal/mol
barrier: 99 ± 1 kcal/mol